[R]C=CCO (loss of formaldehyde): calculated barriers against R (gas phase, electronic energies; products apart; closed-shell steps only; lowest routes found)

R = methoxy: CO/C=C/CO → C=COC.C=O

| R | barrier (kcal/mol) | reaction energy (kcal/mol) |
|---|---|---|
| dimethylamino | 65 ± 1 | 20 ± 1 |
| 2-thienyl | 71 ± 2 | 20 ± 1 |
| 4-fluorophenyl | 72 ± 2 | 20 ± 1 |
| 4-(trifluoromethyl)phenyl | 73 ± 2 | 20 ± 1 |
| propynyl | 73 ± 2 | 20 ± 1 |
| methoxy | 74 ± 1 | 19 ± 1 |
| methylthio | 74 ± 2 | 20 ± 1 |
| methyl | 77 ± 2 | 20 ± 1 |
| trimethylsilyl | 78 ± 2 | 21 ± 1 |
| allyl | 78 ± 2 | 20 ± 1 |
| silyl | 78 ± 2 | 21 ± 1 |
| methoxymethyl | 79 ± 2 | 20 ± 1 |